Isomers, calculated energies in kJ/mol (gas phase, no zero-point energy; best shapes found; machine-learned potential, ±2 kJ/mol)

NC1CC(=S)C(=O)S1  0
NC1CC(=O)C(=S)S1  1
N=CCC(=S)C(O)=S  73
N[C@@H]1C[C@@]2(SC2=O)S1  92

C=C(O[SiH](C)C)C(C)CO  0
C[C@@H](CO)[C@@H]1C[Si@H](C)CO1  103
C=C(OC[SiH2]C)C(C)CO  193

CC(C)P(C)C(C)C=C=N  0
CC(C)P(C)C(C)C#CN  43
C[C@@H]1C[C@H]([C]N)[C@H](C)P1C  53

O[C@@H]1N=C(F)[C@@H]1F  0
O[C@@H]1[C@H]2N1C2(F)F  78
O/C=C\C(F)=N\F  94
O/C=C/C(F)=N/F  115
OC1C=C(F)N1F  211

C=C(N)/C=C/OC(C)=O  0
CC(=O)OC1C=C(N)C1  24
CC(=O)OC(C)C=C=N  25
CC(=O)OC1(N)C=CC1  38
C=C(O)OC1C=C(N)C1  130

C=CCCC(=C)SC  0
C=CC(C)C(=C)SC  3
C=C(SC)C1CCC1  12